Loss of bromide: 4 computed examples (gas phase, no zero-point energy; products in contact; closed-shell steps only; from a machine-learned potential)

(reaction energy, barrier; kcal/mol)
CNCC(Cl)(Br)OC | C[NH+](C)CC(=O)Cl.[Br-] | -15.2 ± 0.6 | 59.1 ± 0.6
C[C@@H](C(N)=S)[C@H](Br)[C@H](N)O | C/C(=C/C(N)O)C(=[NH2+])S.[Br-] | +20.1 ± 0.7 | 57.0 ± 0.7
C[C@@H]1C[C@@H]1[C@@H](O)Br | CC1CC=C[OH+]1.[Br-] | +45.6 ± 0.5 | 73.2 ± 2.1
CN(C)/C(Cl)=C(\Br)C=O | CN(C)/C(Cl)=C/C#[O+].[Br-] | +7.4 ± 0.7 | 78.1 ± 0.7